Loss of hydrogen chloride, calculated (gas phase, electronic energies; products apart; closed-shell steps only; from a machine-learned potential, ±0.6 kcal/mol)

barrier, reaction energy in kcal/mol
C[C@H]1C[C@](C)(Cl)NO1 | CC1=NOC(C)C1.Cl | 20 | 3
C[C@H]1CC[SiH2][C@](C)(Cl)S1 | C=C1[SiH2]CCC(C)S1.Cl | 38 | 19
C[C@H](Cl)[C@](N)(O)P | CC(N)C(=O)P.Cl | 39 | 9
CC(=O)C(N)(Br)/C=C(/N)Cl | CC(=O)C(N)(Br)C=C=N.Cl | 39 | 28
OB(O)[C@H]1CCC=C[C@H]1Cl | Cl.OB(O)C1C=CC=CC1 | 41 | 18
NC(=O)CS(=O)(=O)Cl | Cl.NC(=O)C=S(=O)=O | 57 | 34
CC1=NC(=O)C(C)(Cl)C1 | CC1=CC(C)=NC1=O.Cl | 58 | 18
OCC[C@H]1CCC=C[C@H]1CCl | C=C1C=CCCC1CCO.Cl | 58 | 13
ClCC1CC=CCC1 | C=C1CC=CCC1.Cl | 60 | 18
COC[C@H]1C=CCC[C@H]1CCl | C=C1CCC=CC1COC.Cl | 61 | 17
C=C(Cl)CC(O)CN | C=C=CC(O)CN.Cl | 72 | 30
CCC(=O)/C(Cl)=C(/C)Cl | C=C=C(Cl)C(=O)CC.Cl | 73 | 28
C[C@H]1C[C@@]1(Cl)C(C)(F)F | CC1=C(C(C)(F)F)C1.Cl | 77 | 39